Calculated relative energies of isomers, kJ/mol (electronic energies, gas phase; best shapes found)

| isomer | energy |
|---|---|
| C/C=C1/CC(=O)N1 | 0 |
| C=CC(=C)C(=N)O | 28 ± 2 |
| C=CC(=N)C(=C)O | 50 ± 2 |
| C=CC1(C)NC1=O | 114 ± 2 |
| C=C[C@]12C[C@@]1(O)N2 | 282 ± 2 |

| isomer | energy |
|---|---|
| C=C1NN1CF | 0 |
| C#CN(N)CF | 9 ± 2 |
| C=[N+](N)/[C-]=C\F | 123 ± 2 |

| isomer | energy |
|---|---|
| C=C=C=S | 0 |
| C#CC=S | 10 ± 1 |
| S=C1C=C1 | 37 ± 1 |
| SC1=C=C1 | 149 ± 1 |

| isomer | energy |
|---|---|
| N[C@H]1CCC2=NCC[C@H]21 | 0 |
| C=NC1=C(C)C(N)CC1 | 56 ± 3 |
| C=C1/C(=N\C)CCC1N | 69 ± 3 |
| C=N/C(CC)=C(\C)C=N | 107 ± 3 |

| isomer | energy |
|---|---|
| C/N=C(\Cl)C(P)=C=O | 0 |
| CN1[PH]2=C(C=O)C12Cl | 17 ± 2 |
| CN1C(=O)C(P)=C1Cl | 57 ± 2 |
| CN/C(Cl)=C(\[PH-])C#[O+] | 99 ± 2 |
| C/N=C(\Cl)C1=[PH]=C1O | 115 ± 2 |

| isomer | energy |
|---|---|
| CCS(=O)OP(OC)OC | 0 |
| COP(OC)OCS(C)=O | 38 ± 3 |
| [CH2-][S+](O)COP(OC)OC | 167 ± 3 |
| COP(OC)O[CH-][S+](C)O | 168 ± 3 |

| isomer | energy |
|---|---|
| CC1NC(=S)OCO1 | 0 |
| CC(N=C=S)OCO | 21 ± 2 |
| CC1N=C(S)OCO1 | 24 ± 2 |

| isomer | energy |
|---|---|
| C=C/C(S)=C(\O)CC | 0 |
| C=CC(=S)C(O)CC | 0 |
| C=C=C(S)C(O)CC | 76 ± 2 |

| isomer | energy |
|---|---|
| CS(=O)(=O)CC(N)(O)F | 0 |
| CS(=O)(O)=CC(N)(O)F | 203 ± 3 |
| C=S(=O)(O)CC(N)(O)F | 207 ± 3 |

| isomer | energy |
|---|---|
| COP(OC)OCOC(C)=O | 0 |
| COP(OCO)OCC(C)=O | 38 ± 3 |
| C=C(O)OCOP(OC)OC | 110 ± 3 |